Calculated reactions, lowest barriers found (electronic energies, gas phase; products apart; closed-shell steps only; machine-learned potential)

reaction, barrier, reaction energy (kcal/mol)
C=C=C1CC(Cl)CCC1=O >> C#CC1=C(O)CCC(Cl)C1  41 ± 1  3 ± 1
C=C=C1CC(Cl)CCC1=O >> C=CC(=C=O)CC(Cl)C=C  68 ± 1  13 ± 1
C=C=C1CC(Cl)CCC1=O >> C=C=C1C[C@@H](Cl)[C@H]2C[C@@]12O  99 ± 2  23 ± 1
BC(C)(C)C(C)(F)C#CCC >> BC#CCC.CC(C)=C(C)F  26 ± 1  8 ± 1
BC(C)(C)C(C)(F)C#CCC >> B=C(C)C.CCC=C=C(C)F  71 ± 1  42 ± 1
BC(C)(C)C(C)(F)C#CCC >> BC(C)(F)C(C)(C)C#CCC  114 ± 1  -1 ± 1
CO/C=N/CC(C)(C)N >> C=NCOC.CC(C)=N  66 ± 1  32 ± 1
CO/C=N/CC(C)(C)N >> C=C(C)N.C=NCOC  68 ± 1  36 ± 1
CO/C=N/CC(C)(C)N >> C=C(C)C/N=C/OC.N  71 ± 1  19 ± 1
CO/C=N/CC(C)(C)N >> C=O.[CH]NCC(C)(C)N  89 ± 1  62 ± 1
CO/C=N/CC(C)(C)N >> C.CO/C=N/CC(C)=N  103 ± 2  16 ± 1